Calculated reaction energies (gas phase, electronic energies; reactants and products apart; closed-shell steps only; ±0.8 kcal/mol)

CC1CCN=C1C[SiH3]
* CC1CCN/C1=C\[SiH3], reaction energy 3.5 kcal/mol  ([1,3] hydrogen shift)
* C.[SiH3]CC1=CCC=N1, reaction energy 19.0 kcal/mol  (loss of methane)
* C[C@H]1[C@@H]2CN[C@]12C[SiH3], reaction energy 44.3 kcal/mol
* CCCCN=C=C[SiH3], reaction energy 23.8 kcal/mol
* C=CC(C)C(=N)C[SiH3], reaction energy 17.7 kcal/mol


C/C(F)=C/S.CC(F)C(F)=S
* C[C@H](F)[C@H](F)S[C@@](C)(F)C=S, reaction energy -13.6 kcal/mol  (addition)
* C[C@H](F)[C@@H](F)S[C@](C)(F)C=S, reaction energy -13.6 kcal/mol  (addition)
* C=C(F)[C@H](S)[C@](F)(S)[C@H](C)F, reaction energy -14.6 kcal/mol  (addition)
* C=C(F)[C@H](S)S[C@H](F)[C@@H](C)F, reaction energy -11.5 kcal/mol  (addition)
* C=C(F)[C@H](S)[C@@](F)(S)[C@H](C)F, reaction energy -12.6 kcal/mol  (addition)
* C/C(F)=C/SC(=S)C(C)F.F, reaction energy -13.3 kcal/mol
* C/C(F)=C(\F)SC(C)(F)CS, reaction energy -13.6 kcal/mol  (addition)